Easiest computed reactions found for FC(F)(F)c1ccc(C2CO2)cc1, by partner (gas phase, no zero-point energy; relative to separate molecules; ±1.1 kcal/mol)

hydrogen bromide: OCC(Br)c1ccc(C(F)(F)F)cc1, barrier 20.2 kcal/mol, ΔE -31.7 kcal/mol
hydroxyborane: OBOCCc1ccc(C(F)(F)F)cc1, barrier 31.4 kcal/mol, ΔE -75.0 kcal/mol
hydrogen chloride: OC(CCl)c1ccc(C(F)(F)F)cc1, barrier 36.7 kcal/mol, ΔE -30.7 kcal/mol
methylborane: C[BH-]1C2C=C(C(F)(F)F)CC=C2C2C[O+]12, barrier 37.9 kcal/mol, ΔE -11.8 kcal/mol
hydrogen cyanide: FC(F)(F)C1=C[C@H]2N=C[C@@H]1C=C2[C@@H]1CO1, barrier 43.5 kcal/mol, ΔE +20.6 kcal/mol
imidazole: FC(F)(F)C1=C[C@H]2[C@@H]3C=N[C@@H](N3)[C@@]2([C@@H]2CO2)C=C1, barrier 43.5 kcal/mol, ΔE +28.9 kcal/mol